Partners for COC(=O)/C=C/C=O: lowest calculated barriers found (gas phase, electronic energies; reactants and products apart)

| partner | products | barrier (kcal/mol) | reaction energy (kcal/mol) |
|---|---|---|---|
| acetic acid | COC(=O)/C=C/C(O)OC(C)=O | 10.2 ± 0.5 | -10.2 ± 0.5 |
| formic acid | COC(O)(/C=C/C=O)OC=O | 14.5 ± 0.5 | 6.2 ± 0.4 |
| furan | COC(=O)[C@H]1[C@H](C=O)[C@@H]2C=C[C@H]1O2 | 17.4 ± 0.5 | -10.4 ± 0.5 |
| vinyl alcohol | COC(=O)[C@H]1C=CO[C@H](O)C1 | 19.5 ± 0.5 | -33.0 ± 0.4 |
| phenol | COC(=O)/C=C/[C@H](O)[C@H]1C=CC=CC1=O | 20.0 ± 0.6 | 3.2 ± 0.6 |
| aniline | COC(=O)[C@H]1[C@@H]2C=C[C@@](N)(C=C2)[C@@H]1C=O | 21.9 ± 1.1 | 6.8 ± 1.1 |
| pyridine | COC(=O)[C@H]1[C@@H]2C=C[C@@H](N=C2)[C@@H]1C=O | 25.6 ± 1.0 | -3.9 ± 1.0 |
| hydrogen cyanide | COC(=O)C1C=COC=N1 | 29.7 ± 0.7 | -13.5 ± 0.7 |
| boron trifluoride | COB(F)F.O=C/C=C/C(=O)F | 30.1 ± 0.8 | 22.5 ± 0.8 |
| hydrogen chloride | CO.O=C/C=C/C(=O)Cl | 32.5 ± 0.6 | 15.0 ± 0.6 |
| methanethiol | COC(O)(/C=C/C=O)SC | 39.0 ± 0.7 | 5.2 ± 0.7 |